Calculated relative energies of isomers, kcal/mol (gas phase, electronic energies; best shapes found; machine-learned potential, ±0.5 kcal/mol)

isomer,energy
C=C1CCC=C1/N=C/F,0
C=C1CC[C@H]2C1=N[C@@H]2F,23
C=C1CCC/C1=N/[C]F,34

isomer,energy
C[C+]1CCCC1CCC(=O)O,0
CC1(C2CCC2)COC(=[OH+])C1,6
C[C+](CCC(=O)O)[C@H]1C[C@@H]1C,8
C[C+](CCC(=O)O)C1CCC1,18